Isomers, calculated energies in kcal/mol (gas phase, no zero-point energy; best shapes found; from a machine-learned potential, ±0.5 kcal/mol)

C/C=C\C(=O)CS < C1COC2(C1)CS2 < SCC1=CCCO1 < SCC1=C[CH-]C[OH+]1
0, 2, 3, 71